Computed barriers for different R in [R]c1ccccn1 with phosphaethene ([4+2] cycloaddition) (gas phase, electronic energies; relative to separate molecules; lowest routes found; ±3 kJ/mol)

R = trifluoromethoxy: C=P.FC(F)(F)Oc1ccccn1 → FC(F)(F)OC1=CC2C=CN1PC2

barrier, kJ/mol
C=Cc1ccccn1.C=P → C=CC1=CC2C=CN1PC2: 110
C=P.c1ccc(-c2ccncc2)nc1 → C1=CN2PCC1C=C2c1ccncc1: 110
C=P.FCc1ccccn1 → FCC1=CC2C=CN1PC2: 112
C=P.CC(=O)c1ccccn1 → CC(=O)C1=CC2C=CN1PC2: 113
C=P.FC(F)(F)c1ccccn1 → FC(F)(F)C1=CC2C=CN1PC2: 113
C=P.CCc1ccccn1 → CCC1=CC2C=CN1PC2: 117
C=P.c1ccncc1 → C1=CN2C=CC1CP2: 117
C=P.OCc1ccccn1 → OCC1=CC2C=CN1PC2: 118
C=P.FC(F)(F)Oc1ccccn1 → FC(F)(F)OC1=CC2C=CN1PC2: 121
C=P.Nc1ccccn1 → NC1=CC2C=CN1PC2: 121
C=P.c1ccc(C2CC2)nc1 → C1=CN2PCC1C=C2C1CC1: 123
C=P.CC(=O)Oc1ccccn1 → CC(=O)OC1=CC2C=CN1PC2: 123
C=P.c1ccc(Oc2ccccn2)cc1 → C1=CN2PCC1C=C2Oc1ccccc1: 123